Calculated relative energies of isomers, kcal/mol (gas phase, electronic energies; best shapes found; from a machine-learned potential, ±0.6 kcal/mol)

N[N-]C1=C[NH+]=CSCC1  0.0
NN1C2=CNC1SCC2  9.0
[NH3+]N1C2=C[N-]C1SCC2  44.3